Calculated reactions and barriers (gas phase, no zero-point energy; products apart; closed-shell steps only)

C[C@]1(O)[C@:2]([SiH3])([CH2:1]C)[C@H:3]1C → CC(O)(/[C:2]([SiH3])=[CH:1]/C)[CH2:3]C (rearrangement): broken C1–H4, C2–C3; formed C3–H4; Ea = 2.97 ± 0.09 eV, energy change -0.31 ± 0.03 eV

CC[C@:1]1([SiH3])[C@@H](C)[C@:2]1(O)[CH3:3] → CC[C@H:1]([SiH3])[C@@H](C)[C:2](O)=[CH2:3] (rearrangement): broken C1–C2, C3–H4; formed C1–H4; Ea = 3.03 ± 0.09 eV, energy change -0.27 ± 0.03 eV

CC[C@]1([SiH3])[C@@H](C)[C@@:1]1([CH3:2])[OH:3] → CC[C@]1([SiH3])[C@@H](C)[C:1]1=[O:3].[CH4:2] (loss of methane): broken C1–C2, O3–H4; formed C2–H4; Ea = 4.12 ± 0.03 eV, energy change +0.93 ± 0.03 eV

C/[N:1]=N\[CH2:2][P:3](C)[CH3:4] → C[NH:1]N=[CH2:2].C[P:3]=[CH2:4] (fragmentation): broken C2–P3, C4–H5; formed N1–H5; Ea = 2.03 ± 0.02 eV, energy change +0.98 ± 0.02 eV

CP(C)[CH2:2]/N=N\[CH3:1] → CP(C)/[CH:2]=N/N=[CH2:1].[H:3][H:4] (loss of hydrogen): broken C1–H3, C2–H4; formed H3–H4; Ea = 2.63 ± 0.02 eV, energy change +0.86 ± 0.02 eV

C/N=N\[CH2:1][CH2:2][O:3]C → C/N=N\[CH:1]=[CH2:2].C[OH:3] (loss of methanol): broken C1–H4, C2–O3; formed O3–H4; Ea = 2.66 ± 0.02 eV, energy change +0.66 ± 0.02 eV

COC[CH2:2]/N=N\[CH3:1] → COC/[CH:2]=N\N=[CH2:1].[H:3][H:4] (loss of hydrogen): broken C1–H3, C2–H4; formed H3–H4; Ea = 2.99 ± 0.02 eV, energy change +0.94 ± 0.02 eV

CO[CH2:3][CH2:2]/N=N\[CH3:1] → CO[CH3:3].N(N=[CH2:2])=[CH2:1] (fragmentation): broken C1–H4, C2–C3; formed C3–H4; Ea = 3.11 ± 0.02 eV, energy change +0.56 ± 0.02 eV